Calculated reactions (gas phase, no zero-point energy; relative to separate molecules; machine-learned potential, ±0.9 kcal/mol)

C1=CCC=C1.CC(C)CN=C=O

| product | barrier (kcal/mol) |
|---|---|
| CC(C)/C=N\C(=O)C1C=CCC1 | 37.0 |

C1=CCC=C1.O=C=NCCC(=O)O

| product | barrier (kcal/mol) |
|---|---|
| O=C(O)C/C=N/C(=O)C1CC=CC1 | 37.7 |
| O=C(O)C/C=N/C(=O)C1C=CCC1 | 39.9 |
| O=C=NC[C@H](C(=O)O)[C@@H]1C=CCC1 | 49.2 |
| O=C=NCCC(O)OC1C=CC=C1 | 60.5 |